Computed barriers for different R in [R]CC(=O)C(=O)O (loss of formic acid) (electronic energies, gas phase; products apart; closed-shell steps only; lowest routes found; machine-learned potential)

R = chloromethyl: O=C(O)C(=O)CCCl → O=C=CCCl.O=CO

| R | barrier (kcal/mol) | reaction energy (kcal/mol) |
|---|---|---|
| amino | 73.6 ± 2.1 | +32.8 ± 0.5 |
| trifluoromethoxy | 83.8 ± 0.8 | +35.7 ± 0.8 |
| chloromethyl | 87.7 ± 0.6 | +27.5 ± 0.6 |
| fluoromethyl | 88.2 ± 0.6 | +26.3 ± 0.6 |
| isopropyl | 88.5 ± 0.4 | +29.2 ± 0.4 |
| methyl | 88.6 ± 0.3 | +29.9 ± 0.3 |
| 2-oxopropyl | 88.9 ± 0.4 | +28.7 ± 0.4 |